Calculated reaction path (gas phase, electronic energies; from a machine-learned potential, ±0.6 kcal/mol)

BCC(=O)C(=C)/N=N\S → BCC(=O)/C(C)=N/N=S ([1,5] hydrogen shift)

Start (Å)
B -1.602 1.459 0.297
C -0.093 1.547 0.692
C 0.822 0.704 -0.148
O 1.458 1.154 -1.075
C 0.878 -0.765 0.149
C 0.156 -1.375 1.093
N 1.855 -1.501 -0.585
N 1.659 -1.895 -1.742
S 0.182 -1.660 -2.622
H -1.945 0.939 -0.719
H -2.418 1.949 1.008
H 0.050 1.384 1.760
H 0.174 2.595 0.502
H -0.533 -0.826 1.716
H 0.251 -2.438 1.258
H -0.580 -0.994 -1.735

Saddle point (Å), 32.0 kcal/mol above the start
B -1.312 1.889 0.435
C 0.106 1.506 0.975
C 1.001 0.813 -0.015
O 1.793 1.421 -0.702
C 0.861 -0.673 -0.151
C -0.302 -1.371 0.238
N 1.843 -1.258 -0.941
N 1.421 -2.012 -1.904
S -0.048 -2.669 -2.205
H -1.581 1.782 -0.720
H -2.118 2.322 1.193
H 0.043 0.985 1.931
H 0.564 2.482 1.186
H -1.060 -0.803 0.766
H -0.161 -2.371 0.634
H -0.737 -1.768 -0.872

Product (Å), -0.2 kcal/mol from the start
B -0.772 2.083 1.104
C 0.412 1.076 1.300
C 1.090 0.636 0.037
O 2.084 1.179 -0.385
C 0.462 -0.516 -0.712
C -0.948 -0.951 -0.446
N 1.226 -1.096 -1.562
N 0.866 -2.067 -2.351
S 1.090 -3.582 -1.911
H -1.176 2.367 0.022
H -1.282 2.560 2.066
H 0.022 0.226 1.871
H 1.158 1.555 1.941
H -1.593 -0.087 -0.301
H -1.001 -1.568 0.453
H -1.325 -1.538 -1.280

Changing bonds at start, saddle and product (Å; atoms numbered as listed): S9–H16 1.35, 1.75, 3.23; C6–H16 2.95, 1.26, 1.09


CC[C@@H](C)[C@H]1C=NC1 → C=N/C=C/C(C)CC (ring opening)

Start (Å)
C 0.172 -2.566 0.639
C 0.721 -1.287 0.020
C -0.215 -0.087 0.153
C -0.458 0.298 1.608
C 0.339 1.108 -0.608
C 0.330 1.061 -2.113
N -0.470 2.041 -2.358
C -0.631 2.289 -0.892
H -0.811 -2.802 0.228
H 0.830 -3.410 0.436
H 0.070 -2.479 1.719
H 0.922 -1.462 -1.040
H 1.681 -1.035 0.481
H -1.176 -0.352 -0.304
H -0.958 -0.496 2.158
H 0.489 0.512 2.107
H -1.080 1.190 1.676
H 1.296 1.416 -0.178
H 0.817 0.435 -2.856
H -1.657 2.131 -0.562
H -0.295 3.281 -0.598

Saddle point (Å), 34.4 kcal/mol above the start
C 0.374 -2.694 0.606
C 0.778 -1.358 -0.002
C -0.263 -0.247 0.208
C -0.438 0.098 1.683
C 0.144 0.980 -0.561
C 0.078 1.125 -1.977
N -0.063 2.397 -2.293
C -0.617 2.872 -1.131
H -0.592 -3.020 0.217
H 1.106 -3.465 0.368
H 0.297 -2.639 1.691
H 0.942 -1.487 -1.073
H 1.731 -1.025 0.420
H -1.219 -0.610 -0.181
H -0.794 -0.755 2.257
H 0.514 0.420 2.110
H -1.153 0.911 1.809
H 0.918 1.581 -0.097
H 0.130 0.333 -2.715
H -1.588 2.499 -0.838
H -0.366 3.871 -0.785

Product (Å), -3.8 kcal/mol from the start
C 0.807 -2.802 0.539
C 0.988 -1.369 0.054
C -0.280 -0.512 0.143
C -0.787 -0.384 1.578
C -0.015 0.848 -0.425
C -0.589 1.330 -1.531
N -0.274 2.572 -2.115
C -0.313 3.603 -1.373
H -0.030 -3.280 0.029
H 1.699 -3.392 0.341
H 0.614 -2.845 1.610
H 1.321 -1.377 -0.985
H 1.781 -0.881 0.630
H -1.056 -0.993 -0.462
H -1.031 -1.355 2.008
H -0.027 0.081 2.208
H -1.681 0.236 1.614
H 0.731 1.454 0.082
H -1.282 0.731 -2.110
H -0.643 3.565 -0.332
H -0.015 4.559 -1.787

Changing bonds at start, saddle and product (Å; atoms numbered as listed): C5–C8 1.55, 2.12, 2.93


CCC1C=C1C(=O)F → C/C=C\C=C=C(O)F

Start (Å)
C -0.713 -1.228 0.993
C -1.047 0.255 1.004
C -0.040 1.115 0.269
C 1.435 0.789 0.261
C 0.797 0.579 -0.851
C 0.826 0.047 -2.200
O -0.097 -0.180 -2.909
F 2.087 -0.201 -2.601
H -1.478 -1.796 1.521
H 0.244 -1.425 1.477
H -0.656 -1.611 -0.025
H -1.126 0.614 2.033
H -2.025 0.413 0.546
H -0.308 2.167 0.220
H 2.348 0.718 0.824

Saddle point (Å), 43.4 kcal/mol above the start
C -0.794 -1.150 1.265
C -0.728 0.283 0.776
C 0.496 0.930 0.576
C 1.690 0.215 0.104
C 1.453 0.174 -1.196
C 0.359 0.414 -1.988
O -0.761 -0.124 -1.810
F 0.479 1.269 -3.006
H -1.748 -1.600 1.003
H -0.683 -1.198 2.347
H -0.005 -1.748 0.813
H -1.541 0.934 1.081
H -0.934 0.109 -0.531
H 0.488 2.007 0.458
H 2.473 -0.262 0.671

Product (Å), 4.7 kcal/mol from the start
C 0.087 -0.560 2.695
C -0.406 0.589 1.877
C -0.297 0.746 0.548
C 0.332 -0.197 -0.368
C 0.419 0.006 -1.668
C 0.468 0.208 -2.955
O -0.432 -0.141 -3.899
F 1.486 0.823 -3.549
H -0.751 -1.105 3.131
H 0.696 -0.199 3.525
H 0.684 -1.263 2.121
H -0.909 1.376 2.426
H -1.177 -0.555 -3.460
H -0.705 1.639 0.093
H 0.748 -1.110 0.045

Bond lengths, start to saddle to product (Å; atoms in order): C2–H13 1.09, 1.34, 5.51; C3–C5 1.50, 2.15, 2.44; O7–H13 4.00, 1.31, 0.96